Calculated reactions, lowest barriers found (gas phase, electronic energies; reactants and products apart; machine-learned potential)

From C/C=N/COC(C)C
1. C=NCC.CC(C)=O; barrier 191 ± 2 kJ/mol, ΔE 27 ± 2 kJ/mol  (loss of acetone)
2. C/C=N/CO.C=CC; barrier 293 ± 2 kJ/mol, ΔE 79 ± 2 kJ/mol  (loss of propene)
3. C=CNCOC(C)C; barrier 295 ± 2 kJ/mol, ΔE 20 ± 2 kJ/mol  ([1,3] hydrogen shift)
4. CC(C)O.[CH2-][N+]#CC; barrier 310 ± 3 kJ/mol, ΔE 192 ± 2 kJ/mol
5. C=CN=C.CC(C)O; barrier 333 ± 2 kJ/mol, ΔE 86 ± 2 kJ/mol
6. C/C=N/C=O.CCC; barrier 377 ± 9 kJ/mol, ΔE 7 ± 2 kJ/mol

From N[C@H](CBr)[C@]1(Br)CO1
1. NC(CBr)C(=O)CBr; barrier 167 ± 2 kJ/mol, ΔE -102 ± 2 kJ/mol
2. N[C@H](CBr)[C@@H](Br)C=O; barrier 235 ± 9 kJ/mol, ΔE -89 ± 2 kJ/mol
3. Br.C=C(N)C1(Br)CO1; barrier 263 ± 3 kJ/mol, ΔE 66 ± 2 kJ/mol  (loss of hydrogen bromide)
4. N/C(CBr)=C(/Br)CO; barrier 292 ± 2 kJ/mol, ΔE -57 ± 2 kJ/mol
5. CBr.N=CC1(Br)CO1; barrier 366 ± 2 kJ/mol, ΔE 92 ± 2 kJ/mol  (loss of bromomethane)
6. BrC1CO1.N=CCBr; barrier 456 ± 2 kJ/mol, ΔE 103 ± 2 kJ/mol

From CC(C)C(N)(ON)C(N)(N)S
1. CC(C)[C@](N)(ON)[C@@](N)([NH3+])[S-]; barrier 126 ± 3 kJ/mol, ΔE 35 ± 3 kJ/mol  ([1,3] hydrogen shift)
2. CC(C)[C@](N)(ON)[C@](N)([NH3+])[S-]; barrier 131 ± 3 kJ/mol, ΔE 46 ± 3 kJ/mol  ([1,3] hydrogen shift)
3. CC(C)C(=N)C(N)(N)S.NO; barrier 230 ± 3 kJ/mol, ΔE 47 ± 3 kJ/mol
4. CC(C)C(N)(ON)C(=N)N.S; barrier 234 ± 3 kJ/mol, ΔE 5 ± 3 kJ/mol  (loss of hydrogen sulfide)

From CC(=O)[NH+]=[SiH-].O=C=O
1. CC(=O)/[NH+]=[Si-]/OC=O; barrier 45 ± 2 kJ/mol, ΔE -123 ± 2 kJ/mol  (addition)
2. CC(=O)[N+](=[SiH-])C(=O)O; barrier 257 ± 2 kJ/mol, ΔE 53 ± 2 kJ/mol  (addition)

From C=CC1(CN)CO1
1. C=CC(C=O)CN; barrier 210 ± 9 kJ/mol, ΔE -78 ± 2 kJ/mol
2. C=CC1(CO)CN1; barrier 228 ± 2 kJ/mol, ΔE -3 ± 2 kJ/mol
3. C=C/C(=C\N)CO; barrier 255 ± 2 kJ/mol, ΔE -70 ± 2 kJ/mol
4. C/C=C1/CO1.C=N; barrier 258 ± 2 kJ/mol, ΔE 132 ± 2 kJ/mol
5. C=C/C(=C/N)CO; barrier 260 ± 2 kJ/mol, ΔE -75 ± 2 kJ/mol
6. C=C=C(CN)CO; barrier 301 ± 2 kJ/mol, ΔE 3 ± 2 kJ/mol

From C=C([O-])CC=O
1. C=C(O)C[C-]=O; barrier 129 ± 1 kJ/mol, ΔE 126 ± 1 kJ/mol  ([1,4] hydrogen shift)
2. C=C(O)/C=C/[O-]; barrier 141 ± 1 kJ/mol, ΔE 8 ± 1 kJ/mol  ([1,3] hydrogen shift)
3. C=C([CH2-])OC=O; barrier 164 ± 1 kJ/mol, ΔE 87 ± 1 kJ/mol  ([1,3] shift of a group)
4. [CH-]=C(O)CC=O; barrier 264 ± 1 kJ/mol, ΔE 177 ± 1 kJ/mol  ([1,3] hydrogen shift)

From C=CC(CC)(C[SiH3])N=C
1. C#N.C/C=C(\CC)C[SiH3]; barrier 177 ± 3 kJ/mol, ΔE -6 ± 3 kJ/mol  (loss of hydrogen cyanide)
2. C=C.C=C/C(C[SiH3])=N/C; barrier 220 ± 3 kJ/mol, ΔE 77 ± 3 kJ/mol  (loss of ethylene)
3. C=C.C=N/C(=C/C)C[SiH3]; barrier 236 ± 3 kJ/mol, ΔE 86 ± 3 kJ/mol  (loss of ethylene)
4. C=NC1(CC)CC[SiH2]C1; barrier 245 ± 3 kJ/mol, ΔE -105 ± 3 kJ/mol
5. C=C/C(CC)=N\C.C=[SiH2]; barrier 247 ± 3 kJ/mol, ΔE 153 ± 3 kJ/mol
6. CC[C@]1(C[SiH3])[C@H]2CCN21; barrier 250 ± 9 kJ/mol, ΔE 59 ± 3 kJ/mol
7. C#C.CC/C(C[SiH3])=N/C; barrier 287 ± 3 kJ/mol, ΔE 134 ± 3 kJ/mol  (loss of acetylene)

From C=C=NC(N)C[SiH2]N
1. CC#N.N=CC[SiH2]N; barrier 107 ± 2 kJ/mol, ΔE -39 ± 2 kJ/mol
2. CC#N.N/C=C/[SiH2]N; barrier 120 ± 2 kJ/mol, ΔE -44 ± 2 kJ/mol
3. C=C1N[SiH2]CC(N)N1; barrier 214 ± 2 kJ/mol, ΔE -77 ± 2 kJ/mol
4. C=C/N=C/N.C=[SiH]N; barrier 227 ± 2 kJ/mol, ΔE 115 ± 2 kJ/mol
5. C[C]/N=C(\N)C[SiH2]N; barrier 241 ± 2 kJ/mol, ΔE 81 ± 2 kJ/mol  ([1,4] hydrogen shift)

From CC(C)(Cl)CCS
1. C=C(C)CCS.Cl; barrier 213 ± 2 kJ/mol, ΔE 86 ± 2 kJ/mol  (loss of hydrogen chloride)
2. CC(C)=CCS.Cl; barrier 214 ± 2 kJ/mol, ΔE 82 ± 2 kJ/mol  (loss of hydrogen chloride)
3. CC(CCl)CCS; barrier 290 ± 2 kJ/mol, ΔE 19 ± 2 kJ/mol
4. C=CC(C)(C)Cl.S; barrier 312 ± 2 kJ/mol, ΔE 92 ± 2 kJ/mol  (loss of hydrogen sulfide)
5. CC(C)(Cl)CC=S.[H][H]; barrier 354 ± 2 kJ/mol, ΔE 145 ± 2 kJ/mol  (loss of hydrogen)
6. CC1(Cl)CCSC1.[H][H]; barrier 416 ± 9 kJ/mol, ΔE 78 ± 2 kJ/mol  (loss of hydrogen)

From N=NC1CCO1.O/C=C(\O)CO
1. O=C(CO)[C@H](O)NN[C@@H]1CCO1; barrier 77 ± 4 kJ/mol, ΔE -135 ± 4 kJ/mol  (addition)
2. N#N.OCC[C@H]1[C@@H](O)[C@]1(O)CO; barrier 140 ± 4 kJ/mol, ΔE -312 ± 4 kJ/mol

From CCC1=NC2NCC2=N1
1. CCC1=NC2(C=N1)CN2; barrier 62 ± 3 kJ/mol, ΔE -57 ± 3 kJ/mol  ([1,5] shift of a group)
2. CCC1=NC2CNC2=N1; barrier 161 ± 3 kJ/mol, ΔE -25 ± 3 kJ/mol  ([1,5] hydrogen shift)
3. CCC1=N[C@]23CN2[C@@H]3N1; barrier 226 ± 3 kJ/mol, ΔE 31 ± 3 kJ/mol
4. CCC1=N[C@H]2N3C[C@]23N1; barrier 244 ± 3 kJ/mol, ΔE 50 ± 3 kJ/mol

From CC1(C)N=NS1
1. CC(C)=S.N#N; barrier 94 ± 9 kJ/mol, ΔE -227 ± 2 kJ/mol  (retro-[2+2] cycloaddition)
2. CC(C)=NN=S; barrier 118 ± 2 kJ/mol, ΔE 34 ± 2 kJ/mol  (ring opening)